Substituent effects on [R]c1ccco1 with borane (addition), calculated (gas phase, no zero-point energy; relative to separate molecules; lowest routes found; machine-learned potential, ±0.6 kcal/mol)

R = trifluoromethyl: B.FC(F)(F)c1ccco1 → BC1CC=C(C(F)(F)F)O1

R,barrier / kcal/mol,reaction energy / kcal/mol
isopropyl,-1,-14
chloro,0,-16
bromo,0,-16
dimethylphosphino,1,-13
trifluoromethyl,2,-14
cyano,4,-13